Lowest calculated barriers found (gas phase, no zero-point energy; products apart; closed-shell steps only; from a machine-learned potential)

From N#Cc1cccc(/C=C/S)c1

| product | barrier (kJ/mol) | reaction energy (kJ/mol) |
|---|---|---|
| N#Cc1cccc(C2CS2)c1 | 203 ± 9 | -3 ± 3 |
| N#CC1=CC=CC2=C[C@@H](S)[C@H]12 | 227 ± 3 | +176 ± 3 |
| N#CC1=C/C(=C/C=S)CC=C1 | 304 ± 3 | +106 ± 3 |

From CC/C(C)=C(/CN)CF

| product | barrier (kJ/mol) | reaction energy (kJ/mol) |
|---|---|---|
| C=C(CN)C(C)(F)CC | 246 ± 3 | -22 ± 3 |
| C=C(CC)C(=C)CN.F | 277 ± 3 | +39 ± 3 |
| CC1=C(CN)CCC1.F | 353 ± 3 | -33 ± 3 |

From CC1=CCCN1CCO

| product | barrier (kJ/mol) | reaction energy (kJ/mol) |
|---|---|---|
| CC1=CCCN1.CC=O | 309 ± 3 | +38 ± 3 |
| C=O.CC1=CCCN1C | 416 ± 3 | +91 ± 3 |

From C[C@@H]1C[C@]2(C)C[C@H]1CC2=C=O

| product | barrier (kJ/mol) | reaction energy (kJ/mol) |
|---|---|---|
| CC1=C[C@@H](C)[C@H](CC#CO)C1 | 327 ± 2 | +168 ± 2 |
| C=C1C[C@@H](CC=C=O)[C@H](C)C1 | 350 ± 2 | +58 ± 2 |

From C=C[C@@]12O[C@]1(C)[C@@]2(C)F

| product | barrier (kJ/mol) | reaction energy (kJ/mol) |
|---|---|---|
| C=C/C(C(C)=O)=C(\C)F | 90 ± 3 | -224 ± 3 |
| C=C1O/C(=C/C)C1(C)F | 160 ± 3 | -138 ± 3 |

From C[Si@@H]1CCO[C@]1(S)Br

| product | barrier (kJ/mol) | reaction energy (kJ/mol) |
|---|---|---|
| Br.C[SiH]1CCOC1=S | 96 ± 2 | +33 ± 3 |
| C[SiH](CCO)C(=S)Br | 162 ± 2 | +12 ± 2 |
| C[Si]1=C(Br)OCC1.S | 277 ± 9 | +197 ± 2 |
| C=C[Si@@H](C)[C@@](O)(S)Br | 327 ± 2 | +32 ± 2 |